Lowest calculated barriers found (gas phase, electronic energies; reactants and products apart; closed-shell steps only)

C/N=C(\N)C(SC)SS
* CNC(=[NH2+])C(SC)S[S-], reaction energy 4.2 ± 0.6 kcal/mol, barrier 15.2 ± 0.7 kcal/mol  ([1,5] hydrogen shift)
* CN=C=C(SC)SS.N, reaction energy 32.4 ± 0.6 kcal/mol, barrier 72.1 ± 0.6 kcal/mol  (loss of ammonia)


C[C@H]1C(=S)[C@]1(ON)OF
* CC([C]SF)C(=O)ON, reaction energy -92.3 ± 0.7 kcal/mol, barrier 8.0 ± 0.6 kcal/mol


CC(=S)C(=O)C#N
* C=C1SC1(O)C#N, reaction energy 18.1 ± 0.5 kcal/mol, barrier 53.1 ± 0.6 kcal/mol
* C=C(S)C(=O)C#N, reaction energy -1.2 ± 0.5 kcal/mol, barrier 62.2 ± 0.5 kcal/mol  ([1,3] hydrogen shift)
* C=C=S.N=C=C=O, reaction energy 68.5 ± 0.5 kcal/mol, barrier 78.3 ± 0.5 kcal/mol


CCNNC(C)(F)S
* CCNNC(C)=S.F, reaction energy -3.4 ± 0.6 kcal/mol, barrier 26.7 ± 0.6 kcal/mol  (loss of hydrogen fluoride)
* CCN/N=C(\C)S.F, reaction energy 5.7 ± 0.6 kcal/mol, barrier 42.0 ± 0.6 kcal/mol  (loss of hydrogen fluoride)
* CC(F)=S.CCNN, reaction energy 18.8 ± 0.6 kcal/mol, barrier 77.4 ± 0.6 kcal/mol


C[C@H]1OC[C@@H](C=O)C(O)=C1N
* C/C=C(N)/C(O)=C/C=O.C=O, reaction energy 17.9 ± 0.8 kcal/mol, barrier 44.9 ± 0.8 kcal/mol  (retro-[4+2] cycloaddition)
* C[C@H]1OC[C@H]2[C@@H](O)[C@@]2(O)C1=N, reaction energy 18.4 ± 0.8 kcal/mol, barrier 61.2 ± 0.8 kcal/mol
* C[C@H]1OC[C@@H](C=O)[C@@H](O)C1=N, reaction energy 3.7 ± 0.8 kcal/mol, barrier 64.5 ± 0.8 kcal/mol
* CC(OC/C=C\O)C(N)=C=O, reaction energy 31.0 ± 0.8 kcal/mol, barrier 65.1 ± 0.8 kcal/mol


CC1=CSN=C=CC1
* C[C@]1(C=S)C[C@H]1C#N, reaction energy -28.1 ± 0.6 kcal/mol, barrier 3.5 ± 0.7 kcal/mol  ([3,3] sigmatropic shift)
* C[C@H]1C[C@@H](C#N)C1=S, reaction energy -30.7 ± 0.6 kcal/mol, barrier 56.5 ± 0.6 kcal/mol


O=C1S[C@H](F)C[C@H]2ON12
* O=C=NSC(F)CC=O, reaction energy -37.4 ± 0.6 kcal/mol, barrier 29.0 ± 0.7 kcal/mol
* O=C1CC(F)SC(=O)N1, reaction energy -79.5 ± 0.6 kcal/mol, barrier 35.4 ± 2.1 kcal/mol
* O=C1N=C(O)CC(F)S1, reaction energy -65.9 ± 0.6 kcal/mol, barrier 35.5 ± 2.1 kcal/mol
* O=CN1CC(F)SC1=O, reaction energy -72.3 ± 0.6 kcal/mol, barrier 35.8 ± 2.1 kcal/mol
* OC1=NOC=CC(F)S1, reaction energy 7.5 ± 0.7 kcal/mol, barrier 64.4 ± 0.6 kcal/mol
* O=C1SC(F)C=CN1O, reaction energy -19.2 ± 0.6 kcal/mol, barrier 66.7 ± 0.7 kcal/mol


FC(Cl)=C1CC1.OCOC1=CC1
* FC(Cl)C1(OCOC2=CC2)CC1, reaction energy -28.0 ± 0.8 kcal/mol, barrier 57.7 ± 0.8 kcal/mol  (addition)
* O=C1C[C@H]1[C@](F)(Cl)C1(CO)CC1, reaction energy -66.4 ± 0.8 kcal/mol, barrier 69.4 ± 2.2 kcal/mol


S[C@H]1C[C@@H]2C[C@@H]2O1
* O[C@H]1C[C@H]1CC=S, reaction energy 7.1 ± 0.5 kcal/mol, barrier 38.8 ± 0.5 kcal/mol
* C[C@@H]1C[C@@H]1OC=S, reaction energy 3.2 ± 0.5 kcal/mol, barrier 76.3 ± 0.5 kcal/mol


C=C(C)c1cnon1.N#C[C@H]1N[C@@H]1S
* CC(C)(S[C@H]1N[C@@H]1C#N)c1cnon1, reaction energy -21.7 ± 1.0 kcal/mol, barrier 44.3 ± 2.2 kcal/mol  (addition)


C[C@]1(Br)O[C@@H]2ON21
* CC1(Br)NC(=O)O1, reaction energy -76.9 ± 0.5 kcal/mol, barrier 32.5 ± 2.1 kcal/mol


CC1(CN)CC=NNC1
* C[C@]12CNN[C@H](C1)NC2, reaction energy 2.7 ± 0.6 kcal/mol, barrier 57.5 ± 0.6 kcal/mol
* C=CNNC/C(C)=C/N, reaction energy 25.5 ± 0.6 kcal/mol, barrier 74.9 ± 0.6 kcal/mol
* C=N.CC1CC=NNC1, reaction energy 23.6 ± 0.6 kcal/mol, barrier 103.3 ± 0.7 kcal/mol